Isomers, calculated energies in kcal/mol (gas phase, no zero-point energy; best shapes found; from a machine-learned potential)

C/C=C1\C=NSC1  0.0
C=CC1=CNSC1  10.7 ± 0.5
[C-]#[N+]SC/C=C/C  27.9 ± 0.5
C/C=C1\[C]NSC1  35.4 ± 0.5
CC1C/C1=C\N=S  52.7 ± 2.1